Computed reactant, transition state and product (gas phase, no zero-point energy; ±0.3 kcal/mol)

NPC(N)=O → N=C(O)PN ([1,3] hydrogen shift)

10
reactant, positions in Å
N -0.73 -1.18 -0.83
P -1.30 -0.07 0.34
C 0.27 0.84 0.77
N 1.42 0.19 0.50
O 0.19 1.93 1.30
H -1.27 -2.04 -0.86
H -0.54 -0.84 -1.76
H -1.78 1.00 -0.45
H 2.29 0.60 0.79
H 1.39 -0.71 0.06

10
transition state, 46.4 kcal/mol above the reactant
N -0.88 -1.23 -0.85
P -1.28 -0.09 0.34
C 0.37 0.62 0.66
N 1.55 0.10 0.46
O 0.52 1.76 1.23
H -1.48 -2.03 -0.89
H -0.62 -0.92 -1.78
H -1.70 1.03 -0.40
H 1.75 1.27 1.05
H 1.71 -0.80 0.05

10
product, 11.4 kcal/mol relative to the reactant
N -0.85 -1.26 -0.86
P -1.18 -0.11 0.33
C 0.54 0.50 0.61
N 1.63 -0.09 0.36
O 0.53 1.71 1.21
H -1.47 -2.05 -0.88
H -0.59 -0.96 -1.79
H -1.56 1.03 -0.41
H 1.45 1.94 1.38
H 1.44 -0.99 -0.08

Changing bonds at start, saddle and product (Å; atoms numbered as listed): N4–H9 1.00, 1.32, 2.28; O5–H9 2.54, 1.33, 0.97